Lowest calculated barriers found (gas phase, electronic energies; ±0.03 eV)

reaction, barrier, reaction energy (eV)
CC(=S)C1(C(=O)Cl)CO1 -> CC(=S)C1=C(Cl)OCO1 | 1.94 | +0.04
CC(=S)C1(C(=O)Cl)CO1 -> O=C(Cl)/C(CO)=C1/CS1 | 2.61 | -0.43
CC(=S)C1(C(=O)Cl)CO1 -> C=C(S)C1(C(=O)Cl)CO1 | 2.66 | +0.16